Calculated reaction energies (gas phase, electronic energies; products apart; closed-shell steps only; ±0.7 kcal/mol)

reaction, reaction energy (kcal/mol)
CN1CC(F)=CC(C)(F)O1>>CC1=CC(F)=CN(C)O1.F,21
CN1CC(F)=CC(C)(F)O1>>C=C1C=C(F)CN(C)O1.F,19
CN1CC(F)=CC(C)(F)O1>>C=NC/C(F)=C\C(C)(O)F,-22
CN1CC(F)=CC(C)(F)O1>>C=NOC(C)(F)CC(=C)F,6
CN1CC(F)=CC(C)(F)O1>>C/N=C/C(F)=C\C(C)(O)F,-27
CN1CC(F)=CC(C)(F)O1>>C.CN1C=C(F)C=C(F)O1,33
CC(C)=C(N)OCBr>>Br.CC1=C(N)OCC1,2
CC(C)=C(N)OCBr>>CC(C)C(=N)OCBr,-9
CC(C)=C(N)OCBr>>CC(C)(CBr)C(N)=O,-34
O=C(O)[C@@H]1CO[C@@H](O[N+](=O)[O-])C1>>O=C1CC(C(=O)O)CO1.O=NO,-34
O=C(O)[C@@H]1CO[C@@H](O[N+](=O)[O-])C1>>O=CCC(CO[N+](=O)[O-])C(=O)O,6